Computed reactions, easiest found (electronic energies, gas phase; relative to separate molecules; from a machine-learned potential, ±0.6 kcal/mol)

{
 "reactant": "CS(=O)(=O)C1CO1.Cl",
 "reactions_kcal_mol": [
  {
   "product": "CS(=O)(=O)C(O)CCl",
   "barrier": 40.1,
   "reaction_energy": -32.2
  }
 ]
}